Calculated reactions, lowest barriers found (gas phase, no zero-point energy; products apart; from a machine-learned potential, ±0.6 kcal/mol)

C#CC(O)(F)OCSO
  C#CC(=O)OCSO.F   Ea = 36.2 kcal/mol; ΔE = -5.5 kcal/mol  (loss of hydrogen fluoride)
  C=O.OSC=C=C(O)F   Ea = 38.5 kcal/mol; ΔE = 21.7 kcal/mol  (loss of formaldehyde)
  C#CC(=O)F.OCSO   Ea = 43.9 kcal/mol; ΔE = 6.3 kcal/mol
  C=C=C(O)F.O=CSO   Ea = 51.2 kcal/mol; ΔE = 10.1 kcal/mol
  OSCOC(O)=C=CF   Ea = 53.5 kcal/mol; ΔE = 9.1 kcal/mol  ([1,3] shift of a group)
  O/C=C1\SCOC1(O)F   Ea = 58.5 kcal/mol; ΔE = -49.0 kcal/mol
  OSCOC=C=C(O)F   Ea = 61.9 kcal/mol; ΔE = 5.5 kcal/mol  ([1,3] shift of a group)